Retro-[2+2] cycloaddition, calculated (gas phase, electronic energies; closed-shell steps only; from a machine-learned potential)

barrier in kcal/mol
Cl[C@]12CC[Si@H]1S2 → C=C.ClC1=[SiH]S1: 68.5 ± 0.5
C[C@]12CC[C@H]1C(=O)S2 → CC1=CCC1.O=C=S: 47.3 ± 0.6
CO[C@H]1O[C@H](O)[C@@H]1S → COC=O.O/C=C\S: 43.6 ± 0.6
CC1CN(N)S1 → C=NN.CC=S: 34.4 ± 2.0
CCN1C=C(C)C1=O → C#CC.CCN=C=O: 54.3 ± 0.6
CO[C@H]1OB(O)[C@@H]1C → C/C=C/OC.O=BO: 26.6 ± 0.6
CC(C)(N)SN1CCO1 → C=NSC(C)(C)N.C=O: 19.2 ± 2.1
CSC1(C#N)CCN1 → C=C(C#N)SC.C=N: 63.5 ± 2.1
CC[C@H]1CC(=O)[C@H]1Cl → C=CCC.O=C=CCl: 51.0 ± 0.6
CCCP1N=NS1 → CCCP=S.N#N: 7.2 ± 0.5
CC1ON=C1CBr → CC=O.N#CCBr: 40.0 ± 2.1
C/C=C(/C)C1CCO1 → C/C=C(/C)C=O.C=C: 63.2 ± 0.3